Computed reactions, easiest found (electronic energies, gas phase; reactants and products apart)

From CC1=CCC2(CCS2)C[SiH2]1

| product | barrier (eV) | reaction energy (eV) |
|---|---|---|
| CC1=CC=C(CCS)C[SiH2]1 | 2.18 ± 0.09 | -0.01 ± 0.03 |
| C=C1CC=C(C)[SiH2]C1.C=S | 2.28 ± 0.09 | 1.32 ± 0.03 |
| CC1=CCC(CCS)=C[SiH2]1 | 2.37 ± 0.09 | 0.06 ± 0.03 |

From Cc1nc(F)sc1N.N=C=CN=O

| product | barrier (eV) | reaction energy (eV) |
|---|---|---|
| C[C@]12N=C(F)S[C@@]1(N)ON=CC2=N | 0.46 ± 0.04 | -1.76 ± 0.04 |
| CC1=N[C@]2(F)S[C@@]1(N)C(=N)[C@H]2N=O | 1.02 ± 0.04 | -0.93 ± 0.04 |
| Cc1nc(F)sc1NC(=N)/C=N/O | 1.62 ± 0.04 | -2.25 ± 0.04 |
| C[C@]1([C@H](C=N)N=O)N=C(F)SC1=N | 1.75 ± 0.10 | -0.82 ± 0.04 |

From O=C(F)CO.O=Cc1nonc1Cl

| product | barrier (eV) | reaction energy (eV) |
|---|---|---|
| O=C(F)COC(O)c1nonc1Cl | 1.72 ± 0.04 | -0.58 ± 0.04 |
| O=C(F)C(O)N1ON=C(Cl)/C1=C/O | 2.07 ± 0.10 | 0.51 ± 0.04 |
| Cl.O=Cc1nonc1OCC(=O)F | 2.49 ± 0.04 | -0.10 ± 0.04 |